Calculated reactions (electronic energies, gas phase; from a machine-learned potential)

reactant: C1CC2=[CH:1]C(O1)[O:2][NH:3]2
product: C1CC(=[NH:3])[C@@H:1]2[C@H](O1)[O:2]2
bonds: broken O2–N3; formed C1–O2
barrier: 61 ± 9 kJ/mol

reactant: C1=C2NO[CH:4]1[O:3][CH2:2][CH2:1]2
product: C1=[CH:4]ONC1=[CH2:1].[CH2:2]=[O:3]
bonds: broken C1–C2, O3–C4
barrier: 65 ± 2 kJ/mol

reactant: C1CC2=[CH:1]C(O1)O[NH:2]2
product: C1CC2=[N:2]OC(O1)[CH2:1]2
bonds: broken N2–H3; formed C1–H3
barrier: 248 ± 9 kJ/mol